Loss of methanol, calculated (gas phase, electronic energies; products apart; closed-shell steps only; ±0.02 eV)

reaction energy, barrier in eV
- C=NC(O)(NC)OC → C=NC(=O)NC.CO: -0.23, 1.47
- C/C=N/C(CC)OC → C=C/N=C/CC.CO: +0.85, 3.24
- COC(C)(O)N(C)O → CC(=O)N(C)O.CO: +0.08, 2.03
- COC1C[SiH2]1 → C1=C[SiH2]1.CO: +0.73, 2.86
- COC(C)(O)/N=N\S → C/C(O)=N\N=S.CO: +0.67, 1.24
- COC(CO)C[SiH2]NO → CO.OC/C=C/[SiH2]NO: +0.79, 2.65